Easiest reactions found, calculated (electronic energies, gas phase; reactants and products apart; closed-shell steps only; machine-learned potential, ±0.8 kcal/mol)

reaction, reaction energy, barrier (kcal/mol)
C1=CCC=C1.COCOCCl -> COCO[C@H](Cl)[C@@H]1C=CCC1 | -21.2 | 52.5
C1=CCC=C1.COCOCCl -> CO[C@H](OCCl)[C@H]1C=CCC1 | -20.9 | 61.9
CC(=O)NCOCOC[Si](C)(C)C -> C=C=O.C[Si](C)(C)COCOCN | 41.1 | 77.9